Loss of ammonia: 12 computed examples (gas phase, electronic energies; products apart; closed-shell steps only; from a machine-learned potential)

(reaction energy, barrier; kcal/mol)
CC(C)OC(=S)C(C)(N)O → CC(=O)C(=S)OC(C)C.N: 11.0 ± 0.7, 39.0 ± 0.7
CO[C@](C)(Cl)[C@](C)(N)O → COC(C)(Cl)C(C)=O.N: 10.3 ± 0.6, 42.4 ± 0.6
COC(=S)CON → COC(=S)C=O.N: -29.8 ± 0.5, 55.5 ± 0.5
C/C=C(/C)C/C(=C/CF)NN → C/C=C(/C)CC(=N)/C=C\F.N: -10.7 ± 0.8, 56.9 ± 2.1
C#CC(N)/C(CC)=C(\C)CC → C#C/C=C(/CC)C(=C)CC.N: 8.1 ± 0.8, 57.0 ± 0.8
COC(C)(N)CC(C)=S → CO/C(C)=C\C(C)=S.N: 13.9 ± 0.6, 59.7 ± 0.6
CC[C@H](Cl)[C@@H](P)CN → C=C(P)C(Cl)CC.N: 13.9 ± 0.6, 69.9 ± 0.6
C[C@H](N)[C@@H](CO)CNP → C/C=C(/CO)CNP.N: 16.5 ± 0.6, 70.5 ± 0.7
NC1C=NCNC1 → C1=CNCN=C1.N: 6.1 ± 0.5, 74.9 ± 0.5
C[C@H]1C[C@@](C)(N)CO1 → C=C1COC(C)C1.N: 17.7 ± 0.6, 75.9 ± 0.6
CN1C[C@H](N)[C@H](N)C1 → CN1C=CC(N)C1.N: 11.4 ± 0.6, 76.3 ± 0.6
C=C(C)CC(C)(N)F → C=C(C)CC(=C)F.N: 26.7 ± 0.6, 82.6 ± 0.6